Easiest reactions found, calculated (gas phase, electronic energies; reactants and products apart; ±3 kJ/mol)

Reactant: C=NCc1cccs1
Product: C#N.C=C1CC=CS1
Barrier: 224 kJ/mol
Reaction energy: 84 kJ/mol

Reactant: C=NCc1cccs1
Product: [CH2-]/[NH+]=C\c1cccs1
Barrier: 275 kJ/mol
Reaction energy: 92 kJ/mol

Reactant: C=NCc1cccs1
Product: C1=C[C@H]2CN=C[C@H]2S1
Barrier: 303 kJ/mol
Reaction energy: -16 kJ/mol

Reactant: C=NCc1cccs1
Product: c1cc2c(s1)CNC2
Barrier: 325 kJ/mol
Reaction energy: -33 kJ/mol

Reactant: C=NCc1cccs1
Product: C1=CC2(C=NC2)SC1
Barrier: 358 kJ/mol
Reaction energy: 93 kJ/mol

Reactant: C=NCc1cccs1
Product: C=N/C=C1\C=CCS1
Barrier: 385 kJ/mol
Reaction energy: 40 kJ/mol

Reactant: C=NCc1cccs1
Product: C=NC1C=CC(=C)S1
Barrier: 395 kJ/mol
Reaction energy: 65 kJ/mol

Reactant: C=NCc1cccs1
Product: C1=CC2CNCC=1S2
Barrier: 413 kJ/mol
Reaction energy: 328 kJ/mol

Reactant: C=NCc1cccs1
Product: C=NCC=C=CC=S
Barrier: 435 kJ/mol
Reaction energy: 194 kJ/mol

Reactant: C=NCc1cccs1
Product: C=C=CC(=S)CN=C
Barrier: 459 kJ/mol
Reaction energy: 188 kJ/mol


Reactant: C/N=C\c1ccc(Cl)cc1.C=[N+]=[N-]
Product: C/N=C\C1=C[C@H]2N=NC[C@@]2(Cl)C=C1
Barrier: 115 kJ/mol
Reaction energy: -16 kJ/mol

Reactant: C/N=C\c1ccc(Cl)cc1.C=[N+]=[N-]
Product: C=NN1C(c2ccc(Cl)cc2)N1C
Barrier: 127 kJ/mol
Reaction energy: 35 kJ/mol

Reactant: C/N=C\c1ccc(Cl)cc1.C=[N+]=[N-]
Product: C=NN1[C@H]2C=C(Cl)C=C[C@]21/C=N\C
Barrier: 198 kJ/mol
Reaction energy: 109 kJ/mol

Reactant: C/N=C\c1ccc(Cl)cc1.C=[N+]=[N-]
Product: C=NNC/N=C\c1ccc(Cl)cc1
Barrier: 221 kJ/mol
Reaction energy: -69 kJ/mol

Reactant: C/N=C\c1ccc(Cl)cc1.C=[N+]=[N-]
Product: C#[N+][N-][C@H]1C=C(/C=N\C)C=C[C@@H]1Cl
Barrier: 265 kJ/mol
Reaction energy: 156 kJ/mol


Reactant: C[C+]1CCC(B(O)O)C1
Product: C[C@H]1CC[CH+][C@@H]1B(O)O
Barrier: 45 kJ/mol
Reaction energy: 15 kJ/mol

Reactant: C[C+]1CCC(B(O)O)C1
Product: CC1CC[C+](B(O)O)C1
Barrier: 122 kJ/mol
Reaction energy: 39 kJ/mol

Reactant: C[C+]1CCC(B(O)O)C1
Product: C[C@H]1C[CH+][C@H](B(O)O)C1
Barrier: 136 kJ/mol
Reaction energy: 16 kJ/mol

Reactant: C[C+]1CCC(B(O)O)C1
Product: OB(O)C1C[CH+]CCC1
Barrier: 158 kJ/mol
Reaction energy: 28 kJ/mol

Reactant: C[C+]1CCC(B(O)O)C1
Product: C[C@]12CC[C@H]1B(O)[OH+]C2
Barrier: 166 kJ/mol
Reaction energy: 79 kJ/mol


Reactant: CC#CC(C)N=C=C(C)C
Product: CC=C=C(C)C(C)(C)C#N
Barrier: 84 kJ/mol
Reaction energy: -128 kJ/mol

Reactant: CC#CC(C)N=C=C(C)C
Product: CC#C[C-](C)[N+]#CC(C)C
Barrier: 252 kJ/mol
Reaction energy: 67 kJ/mol

Reactant: CC#CC(C)N=C=C(C)C
Product: C#CC.C=CN=C=C(C)C
Barrier: 452 kJ/mol
Reaction energy: 108 kJ/mol


Reactant: CO[C@H](N)[C@@](C)(F)[SiH2]CCO
Product: CO[C@H](N)[C@@H](C)[Si@H](F)CCO
Barrier: 181 kJ/mol
Reaction energy: -228 kJ/mol

Reactant: CO[C@H](N)[C@@](C)(F)[SiH2]CCO
Product: C=C([SiH2]CCO)C(N)OC.F
Barrier: 241 kJ/mol
Reaction energy: 49 kJ/mol

Reactant: CO[C@H](N)[C@@](C)(F)[SiH2]CCO
Product: CC(F)(C=N)[SiH2]CCO.CO
Barrier: 252 kJ/mol
Reaction energy: 74 kJ/mol

Reactant: CO[C@H](N)[C@@](C)(F)[SiH2]CCO
Product: C=C[SiH2][C@](C)(F)[C@@H](N)OC.O
Barrier: 272 kJ/mol
Reaction energy: 51 kJ/mol

Reactant: CO[C@H](N)[C@@](C)(F)[SiH2]CCO
Product: C=O.CO[C@H](N)[C@@](C)(F)[SiH2]C
Barrier: 367 kJ/mol
Reaction energy: 68 kJ/mol

Reactant: CO[C@H](N)[C@@](C)(F)[SiH2]CCO
Product: C.CC(F)([SiH2]CCO)C(N)=O
Barrier: 414 kJ/mol
Reaction energy: -102 kJ/mol

Reactant: CO[C@H](N)[C@@](C)(F)[SiH2]CCO
Product: CC(F)[SiH2]CCO.COC=N
Barrier: 436 kJ/mol
Reaction energy: 55 kJ/mol


Reactant: OC/N=C/c1ccccc1
Product: C=O.N=Cc1ccccc1
Barrier: 194 kJ/mol
Reaction energy: 75 kJ/mol